Substituent effects on [R]CBr with ozone (addition), calculated (electronic energies, gas phase; relative to separate molecules; lowest routes found; machine-learned potential)

R = ethynyl: C#CCBr.O=[O+][O-] → C#CC(Br)OOO

| R | barrier (kcal/mol) | reaction energy (kcal/mol) |
|---|---|---|
| methylsulfinyl | 26.6 ± 2.1 | -45.4 ± 0.6 |
| cyclopropyl | 25.6 ± 2.1 | -45.7 ± 0.6 |
| isopropenyl | 20.9 ± 2.4 | -43.4 ± 1.1 |
| difluoromethyl | 29.0 ± 2.1 | -40.8 ± 0.6 |
| ethynyl | 22.6 ± 2.1 | -41.6 ± 0.5 |
| trifluoromethoxy | 30.5 ± 2.1 | -45.7 ± 0.7 |
| cyano | 26.1 ± 2.1 | -39.0 ± 0.5 |
| 2-oxopropyl | 27.0 ± 2.1 | -45.5 ± 0.6 |